Calculated start, saddle point and product (gas phase, no zero-point energy; ±2 kJ/mol)

C[C@H](O)[C@]1(Br)ON[C@@H]1C → Br.C/C(O)=C1/ONC1C (loss of hydrogen bromide)

Reactant (Å):
C 0.649 -0.160 -1.804
C -0.255 -1.026 -0.947
O -1.323 -1.407 -1.788
C -0.792 -0.307 0.285
Br -2.034 -1.643 1.204
O -1.496 0.861 0.027
N -1.047 1.465 1.304
C -0.010 0.384 1.406
C 1.363 0.940 1.108
H 1.623 -0.015 -1.348
H 0.185 0.806 -1.990
H 0.784 -0.670 -2.755
H 0.292 -1.903 -0.588
H -1.952 -1.913 -1.264
H -1.812 1.218 1.937
H -0.023 -0.148 2.352
H 2.092 0.140 0.987
H 1.669 1.562 1.947
H 1.347 1.558 0.215

Transition state (Å), 127 kJ/mol above it:
C 0.987 -1.076 -1.621
C -0.383 -0.814 -1.060
O -1.409 -1.001 -1.974
C -0.567 0.271 -0.156
Br -1.737 -2.183 1.470
O -1.715 0.825 0.069
N -1.277 1.288 1.439
C 0.077 0.695 1.111
C 1.178 1.727 1.051
H 1.757 -0.881 -0.875
H 1.164 -0.447 -2.490
H 1.052 -2.117 -1.924
H -0.599 -1.533 -0.127
H -2.164 -1.360 -1.490
H -1.763 0.574 2.001
H 0.305 -0.173 1.733
H 2.096 1.281 0.671
H 1.367 2.105 2.052
H 0.892 2.560 0.412

Product (Å), at +55 kJ/mol:
C 1.008 -1.079 -1.631
C -0.312 -0.501 -1.271
O -1.286 -0.714 -2.211
C -0.574 0.159 -0.144
Br -1.410 -2.791 1.536
O -1.821 0.675 0.200
N -1.271 1.136 1.511
C 0.089 0.627 1.110
C 1.101 1.742 0.991
H 1.730 -0.908 -0.835
H 1.385 -0.628 -2.549
H 0.914 -2.151 -1.797
H -1.017 -1.896 0.488
H -2.097 -0.283 -1.922
H -1.682 0.463 2.158
H 0.445 -0.170 1.763
H 2.030 1.368 0.560
H 1.318 2.155 1.975
H 0.712 2.535 0.356

Changing bonds at start, saddle and product (Å; atoms numbered as listed): C2–H13 1.10, 1.20, 2.35; C4–Br5 2.04, 3.17, 3.50; Br5–H13 2.95, 2.07, 1.43


CN1CC=CNC1 → C=CC=N.C=NC (retro-[4+2] cycloaddition)

Reactant (Å):
C -0.359 -0.087 -1.696
N -0.381 0.858 -0.591
C 0.959 1.094 -0.047
C 1.434 -0.058 0.801
C 0.571 -0.975 1.255
N -0.812 -0.838 1.127
C -1.237 0.403 0.488
H 0.213 0.336 -2.519
H -1.380 -0.250 -2.041
H 0.079 -1.059 -1.434
H 0.944 2.027 0.522
H 1.642 1.249 -0.884
H 2.487 -0.171 1.012
H 0.902 -1.858 1.785
H -1.281 -1.670 0.805
H -1.237 1.186 1.247
H -2.254 0.273 0.120

Transition state (Å), 189 kJ/mol above it:
C -0.218 -0.234 -1.874
N -0.393 0.794 -0.859
C 1.105 1.087 0.225
C 1.453 -0.184 0.686
C 0.530 -0.914 1.462
N -0.634 -0.416 1.801
C -1.445 0.732 -0.117
H 0.036 0.238 -2.822
H -1.128 -0.821 -1.998
H 0.588 -0.906 -1.584
H 0.555 1.737 0.893
H 1.783 1.600 -0.443
H 2.299 -0.706 0.263
H 0.794 -1.942 1.715
H -1.189 -1.111 2.292
H -1.613 1.496 0.624
H -2.232 0.012 -0.314

Product (Å), at +116 kJ/mol:
C -0.587 0.204 -2.244
N -0.865 1.340 -1.386
C 1.670 0.737 0.723
C 1.712 -0.574 0.976
C 0.641 -1.291 1.682
N -0.497 -0.758 1.913
C -1.731 1.165 -0.479
H -0.760 0.490 -3.280
H -1.197 -0.675 -2.005
H 0.466 -0.057 -2.146
H 0.823 1.330 1.036
H 2.473 1.232 0.200
H 2.569 -1.163 0.675
H 0.879 -2.309 1.997
H -1.088 -1.410 2.424
H -1.960 1.982 0.196
H -2.257 0.219 -0.329

Changing bonds at start, saddle and product (Å; atoms numbered as listed): N2–C3 1.46, 1.87, 3.35; N6–C7 1.46, 2.38, 3.31